Lowest calculated barriers found (gas phase, electronic energies; relative to separate molecules; products apart, ions in contact; closed-shell steps only)

{"reactant": "ON1CC2=CCCSC21", "reactions_kcal_mol": [{"product": "O[N-]CC1=CCC[S+]=C1", "barrier": 29.1, "reaction_energy": 21.7, "error": 2.1, "type": "ring opening"}, {"product": "C1=C2CN=C2SCC1.O", "barrier": 62.4, "reaction_energy": -24.9, "error": 0.7, "type": "loss of water"}, {"product": "C1=NC2SCCC=C12.O", "barrier": 64.2, "reaction_energy": -18.1, "error": 0.6, "type": "loss of water"}, {"product": "ON1C=C(/C=C\\CS)C1", "barrier": 65.3, "reaction_energy": 18.0, "error": 2.1}, {"product": "ON1C=C(CCC=S)C1", "barrier": 70.8, "reaction_energy": 20.7, "error": 0.6}, {"product": "C=C/C=C1/CN(O)C1S", "barrier": 73.3, "reaction_energy": 12.4, "error": 0.6}]}

{"reactant": "C=N/C([SiH3])=C/O", "reactions_kcal_mol": [{"product": "OC1CN=C1[SiH3]", "barrier": 36.9, "reaction_energy": 9.7, "error": 0.5, "type": "ring closure (ring of 4)"}, {"product": "C/N=C(\\[SiH2-])C=[OH+]", "barrier": 52.2, "reaction_energy": 33.0, "error": 2.1, "type": "[1,4] hydrogen shift"}, {"product": "C=NC([SiH3])C=O", "barrier": 59.3, "reaction_energy": -3.4, "error": 0.4, "type": "[1,3] hydrogen shift"}, {"product": "CN1[SiH2]/C1=C\\O", "barrier": 70.5, "reaction_energy": 13.9, "error": 0.4}]}

{"reactant": "C[SiH2]C1=NC(=C=C=O)C=N1", "reactions_kcal_mol": [{"product": "C[SiH2]n1c#[n+]cc1C#C[O-]", "barrier": 39.1, "reaction_energy": 25.1, "error": 0.7, "type": "[1,2] shift of a group"}, {"product": "C[SiH2]C1=NC(C=C=O)=C=N1", "barrier": 78.5, "reaction_energy": 41.9, "error": 2.1, "type": "[1,3] hydrogen shift"}]}

{"reactant": "COC=[SH+]", "reactions_kcal_mol": [{"product": "C[SH+]C=O", "barrier": 56.5, "reaction_energy": 4.7, "error": 0.3, "type": "[1,3] shift of a group"}, {"product": "C=O.C=[SH+]", "barrier": 66.0, "reaction_energy": 25.8, "error": 0.3, "type": "loss of formaldehyde"}, {"product": "COC#[S+].[H][H]", "barrier": 75.9, "reaction_energy": 35.7, "error": 0.3, "type": "loss of hydrogen"}, {"product": "C[OH+][C]S", "barrier": 92.3, "reaction_energy": 65.7, "error": 0.3, "type": "[1,2] hydrogen shift"}]}

{"reactant": "C=C1CCO1.Cc1o[nH]soc1F", "reactions_kcal_mol": [{"product": "Cc1on(C2(C)CCO2)soc1F", "barrier": 34.7, "reaction_energy": -21.9, "error": 0.9, "type": "addition"}, {"product": "C=C1ONSO[C@@]1(F)[C@@]1(C)CCO1", "barrier": 48.2, "reaction_energy": -26.3, "error": 0.9, "type": "addition"}]}

{"reactant": "O=C1OC2=CC1CCO2", "reactions_kcal_mol": [{"product": "C=C.O=C1C=CC(=O)O1", "barrier": 14.3, "reaction_energy": -45.4, "error": 0.5, "type": "retro-[4+2] cycloaddition"}, {"product": "O=C1O[C@@]23C[C@@]12CCO3", "barrier": 49.9, "reaction_energy": -10.3, "error": 0.4}]}

{"reactant": "CC(C)NCON", "reactions_kcal_mol": [{"product": "CC(C)NC[NH2+][O-]", "barrier": 57.2, "reaction_energy": 17.1, "error": 2.1, "type": "[1,2] shift of a group"}, {"product": "CC(C)=NCON.[H][H]", "barrier": 105.4, "reaction_energy": 30.1, "error": 0.6, "type": "loss of hydrogen"}, {"product": "CCCNCON", "barrier": 118.5, "reaction_energy": 4.8, "error": 0.5}]}

{"reactant": "C=NC1(SC)CCN(C)C1=O", "reactions_kcal_mol": [{"product": "CSC12OCN=C1CCN2C", "barrier": 42.2, "reaction_energy": 18.2, "error": 0.8}]}